[1,3] shift of a group: 4 computed examples (gas phase, electronic energies; closed-shell steps only; ±0.6 kcal/mol)

reaction energy in kcal/mol
- CCC1=C(C)SCN1F → CCC1=NCSC1(C)F: -48.3
- CC(N)/C(=C/Cl)CS → C=C([C@@H](C)N)[C@H](S)Cl: 2.7
- O=CC(S)(S)CCl → SO/C=C(/S)CCl: 26.3
- CO/C(=C\[SiH3])C1(O)CN1 → C[C@H]([SiH3])C(=O)[C@@]1(O)CN1: -25.3